Calculated start, saddle point and product (gas phase, electronic energies; from a machine-learned potential, ±3 kJ/mol)

C#CCC(=N)C(Br)CCN → C=C=C.N#CC(Br)CCN

21
reactant, positions in Å
C -3.59 1.29 2.29
C -2.47 1.11 1.87
C -1.15 0.90 1.31
C -1.16 0.77 -0.20
N -2.19 0.78 -0.94
C 0.17 0.57 -0.88
Br 1.25 2.19 -0.63
C 0.94 -0.65 -0.39
C 2.12 -1.01 -1.29
N 2.87 -2.19 -0.87
H -4.56 1.45 2.67
H -0.71 -0.01 1.73
H -0.48 1.72 1.59
H -3.03 0.90 -0.38
H -0.01 0.52 -1.95
H 0.24 -1.49 -0.37
H 1.29 -0.49 0.63
H 2.81 -0.17 -1.34
H 1.76 -1.18 -2.30
H 2.26 -2.99 -0.80
H 3.28 -2.05 0.04

21
transition state, 192 kJ/mol above the reactant
C -3.42 1.19 1.65
C -2.22 1.09 2.07
C -0.94 0.88 1.66
C -1.24 0.77 -0.28
N -2.35 0.84 -0.74
C 0.11 0.58 -0.91
Br 1.18 2.20 -0.67
C 0.87 -0.64 -0.42
C 2.04 -1.00 -1.33
N 2.80 -2.18 -0.93
H -4.40 1.35 2.04
H -0.50 -0.09 1.88
H -0.24 1.71 1.71
H -3.22 1.05 0.44
H -0.05 0.53 -1.98
H 0.17 -1.48 -0.39
H 1.23 -0.48 0.59
H 2.73 -0.16 -1.39
H 1.67 -1.17 -2.35
H 2.19 -2.98 -0.85
H 3.22 -2.03 -0.02

21
product, +35 kJ/mol relative to the reactant
C -2.67 1.08 2.22
C -1.38 0.93 2.38
C -0.09 0.77 2.54
C -1.60 0.79 -1.47
N -2.73 0.90 -1.26
C -0.18 0.60 -1.74
Br 0.76 2.24 -1.26
C 0.37 -0.61 -1.00
C 1.81 -0.95 -1.38
N 2.37 -2.09 -0.68
H -3.30 1.35 3.06
H 0.32 -0.19 2.81
H 0.58 1.61 2.42
H -3.12 0.96 1.25
H -0.03 0.50 -2.82
H -0.28 -1.46 -1.23
H 0.29 -0.42 0.08
H 2.45 -0.09 -1.19
H 1.86 -1.15 -2.45
H 1.78 -2.91 -0.80
H 2.42 -1.91 0.31

Changing bonds at start, saddle and product (Å; atoms numbered as listed): C3–C4 1.52, 1.96, 4.29; N5–H14 1.02, 1.48, 2.53; C1–H14 2.75, 1.23, 1.08